Computed reactions, easiest found (gas phase, electronic energies; relative to separate molecules; closed-shell steps only; from a machine-learned potential)

Start: C/C=C\C#N
  C=CC=C=N   ΔE 27 ± 1 kcal/mol, barrier 65 ± 1 kcal/mol
  C=CC1C=N1   ΔE 46 ± 1 kcal/mol, barrier 78 ± 2 kcal/mol
  N=C1C=CC1   ΔE 28 ± 1 kcal/mol, barrier 105 ± 1 kcal/mol
  CC=C=C=N   ΔE 40 ± 1 kcal/mol, barrier 110 ± 1 kcal/mol

Start: C=C/C=C/CO.CS
  C/C=C\C(CO)SC   ΔE -22 ± 1 kcal/mol, barrier 33 ± 1 kcal/mol
  CSC/C=C\CCO   ΔE -19 ± 1 kcal/mol, barrier 35 ± 1 kcal/mol
  CSC(C)/C=C/CO   ΔE -21 ± 1 kcal/mol, barrier 42 ± 2 kcal/mol
  C=CC(CCO)SC   ΔE -20 ± 1 kcal/mol, barrier 44 ± 2 kcal/mol
  C=CC(CCO)[SH+][CH2-]   ΔE 38 ± 1 kcal/mol, barrier 48 ± 1 kcal/mol
  CSCC/C=C/CO   ΔE -19 ± 1 kcal/mol, barrier 51 ± 1 kcal/mol
  C/C=C\C(CO)CS   ΔE -21 ± 1 kcal/mol, barrier 53 ± 2 kcal/mol
  C=CCC(CO)SC   ΔE -20 ± 1 kcal/mol, barrier 57 ± 1 kcal/mol